Easiest reactions found, calculated (electronic energies, gas phase; relative to separate molecules; ±0.6 kcal/mol)

Reactions of C#[N+][O-].N=CCCO

| product | barrier (kcal/mol) | reaction energy (kcal/mol) |
|---|---|---|
| OCCC1NC=NO1 | 15.5 | -40.2 |
| OCCC1C=NON1 | 23.7 | -10.0 |
| [O-]/N=C\[NH+]=C\CCO | 25.1 | -4.7 |
| N=CCCO/C=N\O | 30.5 | -24.2 |
| N=CCC(O)/C=N\O | 55.9 | -32.5 |